Calculated reactions, lowest barriers found (gas phase, electronic energies; reactants and products apart; from a machine-learned potential)

product, barrier, reaction energy (kcal/mol)

N/C(F)=C1/CC=CC1C=O
N=C(F)[C@@]12CC=C[C@@H]1[C@H]2O	21.0 ± 0.7	7.1 ± 0.7
N=C(F)C1=C(CO)C=CC1	38.5 ± 0.7	-5.3 ± 0.7
N=C(F)C1CC=C/C1=C/O	50.9 ± 0.7	-5.3 ± 0.7
N/C(F)=C1/C=C[C@@H]2[C@H](O)[C@H]12	50.9 ± 0.7	15.7 ± 0.7
N=C(F)[C@@H]1CC=C[C@H]1C=O	56.0 ± 2.1	-5.9 ± 0.7
F.N=C=C1CC=CC1C=O	60.9 ± 0.7	24.6 ± 0.7
C=O.NC(F)=C1C=CC=C1	65.9 ± 0.7	21.1 ± 0.7
CC1CCCC1.O=C=C1NCS1
C[C@@H]1CCC[C@H]1[C@@]1(C=O)NCS1	35.7 ± 0.9	-43.5 ± 0.8
NC1=CC[C@@H]2[C@@H](N)[C@]12Cl
Cl.N=CC1=CCC=C1N	25.4 ± 0.6	-2.4 ± 0.6
CC1C=NC(F)=NC1
C=N/C(F)=N\C=C\C	40.2 ± 0.6	20.3 ± 0.6
C=N/C(F)=N\C=C/C	42.4 ± 0.6	20.2 ± 0.6
CC1=CN=C(F)NC1	49.1 ± 0.6	-4.5 ± 0.6
CC12CN=C(F)N1C2	58.3 ± 0.6	15.9 ± 0.6
C[C@@H]1[C@H]2N=C(F)N[C@@H]12	67.4 ± 0.6	12.0 ± 0.6
CN1CC=CN=C1F	70.3 ± 0.6	3.8 ± 0.6
FC1=N[C@@H]2C[C@@H]2CN1	71.6 ± 0.6	6.9 ± 0.6